Easiest reactions found, calculated (gas phase, no zero-point energy; relative to separate molecules; products apart, ions in contact; closed-shell steps only)

{"reactant": "C=CC(C(N)=O)=C(C)C", "reactions_kcal_mol": [{"product": "C=C(C)/C(=C\\C)C(N)=O", "barrier": 39, "reaction_energy": -2, "error": 1, "type": "[1,5] hydrogen shift"}, {"product": "C=CC(C(=N)O)=C(C)C", "barrier": 45, "reaction_energy": 11, "error": 1, "type": "[1,3] hydrogen shift"}, {"product": "C=CC1(C(C)C)NC1=O", "barrier": 68, "reaction_energy": 34, "error": 1}, {"product": "CC=C=C(C)C.N=C=O", "barrier": 70, "reaction_energy": 27, "error": 1, "type": "loss of isocyanic acid"}, {"product": "CC(C)=C1C(=O)NC1C", "barrier": 71, "reaction_energy": 4, "error": 1}, {"product": "C=CC=C(C)C.N=C=O", "barrier": 74, "reaction_energy": 14, "error": 1, "type": "loss of isocyanic acid"}]}

{"reactant": "CCC(C)=C=CCO", "reactions_kcal_mol": [{"product": "C#CC(C)CC.C=O", "barrier": 47, "reaction_energy": 22, "error": 1, "type": "loss of formaldehyde"}, {"product": "CC/C(C)=C/C1CO1", "barrier": 72, "reaction_energy": 0, "error": 1}, {"product": "C=C=C=C(C)CC.O", "barrier": 76, "reaction_energy": 18, "error": 1, "type": "loss of water"}, {"product": "C=C=C(C)CC.C=O", "barrier": 85, "reaction_energy": 20, "error": 1, "type": "loss of formaldehyde"}]}

{"reactant": "C#CCC(C)=O.C#[N+][O-]", "reactions_kcal_mol": [{"product": "CC(=O)Cc1cnoc1", "barrier": 16, "reaction_energy": -78, "error": 1, "type": "[3+2] cycloaddition"}, {"product": "C=[N+]([O-])C=C=CC(C)=O", "barrier": 39, "reaction_energy": -20, "error": 1, "type": "addition"}]}

{"reactant": "C=C/C=C\\CCl.[CH2-][S+](C)C", "reactions_kcal_mol": [{"product": "C=CC(C=C)C[S+](C)C.[Cl-]", "barrier": 27, "reaction_energy": -34, "error": 1}, {"product": "[CH2-][S+](C)CC(C)/C=C\\CCl", "barrier": 38, "reaction_energy": -21, "error": 1, "type": "addition"}, {"product": "[CH2-][S+](C)CC/C=C\\CCCl", "barrier": 60, "reaction_energy": -23, "error": 1, "type": "addition"}]}

{"reactant": "C/C(=C\\CF)C(=C=C=S)PO", "reactions_kcal_mol": [{"product": "C/C(CCF)=C(\\C#C[S-])P=[OH+]", "barrier": 41, "reaction_energy": 13, "error": 2, "type": "[1,4] hydrogen shift"}, {"product": "CC(=C\\CF)/C(C#CS)=P\\O", "barrier": 41, "reaction_energy": 1, "error": 1, "type": "[1,5] hydrogen shift"}]}

{"reactant": "C=CC(C)(C)C(=C)/C=C/C", "reactions_kcal_mol": [{"product": "C#C.C/C=C/C(C)=C(C)C", "barrier": 68, "reaction_energy": 35, "error": 1, "type": "loss of acetylene"}]}